Easiest reactions found, calculated (gas phase, electronic energies; reactants and products apart; ±0.6 kcal/mol)

**C=[N+](C)[O-].N#CCCO**
* CN1CN=C(CCO)O1, barrier 16.2 kcal/mol, ΔE -26.1 kcal/mol
* CN(O)COCCC#N, barrier 17.5 kcal/mol, ΔE -14.1 kcal/mol
* C=NO.COCCC#N, barrier 66.9 kcal/mol, ΔE -1.0 kcal/mol
* C=[N+]([CH2-])OCCC#N.O, barrier 84.7 kcal/mol, ΔE 31.9 kcal/mol